Computed reactions, easiest found (gas phase, no zero-point energy; reactants and products apart; machine-learned potential)

{
 "reactant": "CN(C)/C=C/N(C)C.c1cc[nH]c1",
 "reactions_kcal_mol": [
  {
   "product": "CN(C)CC(N(C)C)n1cccc1",
   "barrier": 39.8,
   "reaction_energy": -16.9,
   "error": 0.9,
   "type": "addition"
  }
 ]
}
{
 "reactant": "C=C1SNCNC12CCC2",
 "reactions_kcal_mol": [
  {
   "product": "CC(=S)C1(NC=N)CCC1",
   "barrier": 42.5,
   "reaction_energy": -14.7,
   "error": 0.8
  },
  {
   "product": "C=NSC(=C)C1(N)CCC1",
   "barrier": 49.5,
   "reaction_energy": 7.3,
   "error": 0.7
  },
  {
   "product": "C=NC1(C(=C)SN)CCC1",
   "barrier": 61.7,
   "reaction_energy": 9.2,
   "error": 0.7
  },
  {
   "product": "CC12SN1CNC21CCC1",
   "barrier": 78.0,
   "reaction_energy": -5.8,
   "error": 0.7
  },
  {
   "product": "CC12SNCN1C21CCC1",
   "barrier": 78.3,
   "reaction_energy": 2.7,
   "error": 0.7
  }
 ]
}
{
 "reactant": "C=CN(C)C.O",
 "reactions_kcal_mol": [
  {
   "product": "CC(O)N(C)C",
   "barrier": 37.4,
   "reaction_energy": -13.8,
   "error": 0.5,
   "type": "addition"
  },
  {
   "product": "CN(C)CCO",
   "barrier": 65.7,
   "reaction_energy": -8.5,
   "error": 0.4,
   "type": "addition"
  }
 ]
}
{
 "reactant": "CNC.O=C=Cc1cccs1",
 "reactions_kcal_mol": [
  {
   "product": "CNCC(C=O)c1cccs1",
   "barrier": 37.6,
   "reaction_energy": -24.7,
   "error": 0.8,
   "type": "addition"
  },
  {
   "product": "CN(C)C1CC=C(C=C=O)S1",
   "barrier": 54.0,
   "reaction_energy": -6.5,
   "error": 0.8,
   "type": "addition"
  }
 ]
}
{
 "reactant": "C=CCC=C=O.Nc1ccccc1",
 "reactions_kcal_mol": [
  {
   "product": "C=CCCC(=O)C1C=CC=CC1=N",
   "barrier": 38.3,
   "reaction_energy": -1.5,
   "error": 0.9,
   "type": "addition"
  },
  {
   "product": "C=CC/C=C(/O)C1C=CC=CC1=N",
   "barrier": 45.1,
   "reaction_energy": 10.6,
   "error": 1.0,
   "type": "addition"
  }
 ]
}
{
 "reactant": "O=c1occ(O)o1",
 "reactions_kcal_mol": [
  {
   "product": "O=C(O)C1OC1=O",
   "barrier": 49.9,
   "reaction_energy": 9.4,
   "error": 0.3,
   "type": "[1,3] shift of a group"
  },
  {
   "product": "O=C1COC(=O)O1",
   "barrier": 62.1,
   "reaction_energy": -23.6,
   "error": 0.3,
   "type": "[1,3] hydrogen shift"
  },
  {
   "product": "O=C1O[C]C(O)O1",
   "barrier": 64.7,
   "reaction_energy": 44.9,
   "error": 0.3,
   "type": "[1,2] hydrogen shift"
  },
  {
   "product": "O=C=COC(=O)O",
   "barrier": 66.1,
   "reaction_energy": 8.4,
   "error": 0.3
  }
 ]
}
{
 "reactant": "CCC=C=O.FB(F)F",
 "reactions_kcal_mol": [
  {
   "product": "CCC(B(F)F)C(=O)F",
   "barrier": 14.0,
   "reaction_energy": 0.2,
   "error": 0.6
  },
  {
   "product": "CC/C=C(/F)OB(F)F",
   "barrier": 24.5,
   "reaction_energy": -1.9,
   "error": 0.6
  },
  {
   "product": "CCC(=C=O)B(F)F.F",
   "barrier": 36.0,
   "reaction_energy": 18.7,
   "error": 0.7
  }
 ]
}
{
 "reactant": "Br.O=C=Cc1ccccc1",
 "reactions_kcal_mol": [
  {
   "product": "O=C(Br)Cc1ccccc1",
   "barrier": 15.9,
   "reaction_energy": -26.9,
   "error": 0.7,
   "type": "addition"
  },
  {
   "product": "O=C(Br)/C=C1/C=CC=CC1",
   "barrier": 24.5,
   "reaction_energy": -1.7,
   "error": 0.8,
   "type": "addition"
  },
  {
   "product": "O/C(Br)=C/c1ccccc1",
   "barrier": 34.3,
   "reaction_energy": -8.4,
   "error": 0.7,
   "type": "addition"
  },
  {
   "product": "O=C=CC1(Br)C=CC=CC1",
   "barrier": 34.7,
   "reaction_energy": 16.3,
   "error": 0.8,
   "type": "addition"
  },
  {
   "product": "O=CC(Br)c1ccccc1",
   "barrier": 35.3,
   "reaction_energy": -15.2,
   "error": 2.1,
   "type": "addition"
  },
  {
   "product": "O=C=CC1=CC=CC(Br)C1",
   "barrier": 37.4,
   "reaction_energy": 9.7,
   "error": 0.8,
   "type": "addition"
  },
  {
   "product": "O=C/C=C1/C=CC=CC1Br",
   "barrier": 37.7,
   "reaction_energy": 9.7,
   "error": 2.1,
   "type": "addition"
  },
  {
   "product": "O=C=CC1=CC=CCC1Br",
   "barrier": 41.9,
   "reaction_energy": 10.6,
   "error": 0.8,
   "type": "addition"
  },
  {
   "product": "O=C=C[C@@H]1C=C[C@@H](Br)C=C1",
   "barrier": 44.0,
   "reaction_energy": 17.9,
   "error": 0.8,
   "type": "addition"
  },
  {
   "product": "O=C=CC1=CCC(Br)C=C1",
   "barrier": 44.6,
   "reaction_energy": 13.4,
   "error": 0.8,
   "type": "addition"
  }
 ]
}